Computed reactions and their energies (gas phase, electronic energies; products apart; closed-shell steps only; ±0.6 kcal/mol)

reactant: O=C1SC[C@@H]2C[C@@]1(/N=C/F)S2
product: C=CCSC(=O)C(=S)/N=C/F
reaction energy: 17 kcal/mol

reactant: O=C1SC[C@@H]2C[C@@]1(/N=C/F)S2
product: O=C[C@@]1(/N=C/F)C[C@@H](C=S)S1
reaction energy: 26 kcal/mol

reactant: C=C=C1CCSC1(Cl)Cl
product: C=C(Cl)C1=C(Cl)SCC1
reaction energy: -20 kcal/mol

reactant: C=C=C1CCSC1(Cl)Cl
product: C#CC1=C(Cl)SCC1.Cl
reaction energy: 9 kcal/mol

reactant: C=C=C1CCSC1(Cl)Cl
product: C=CC(CC=S)=C(Cl)Cl
reaction energy: -1 kcal/mol

reactant: C=C=C1CCSC1(Cl)Cl
product: C=CC1=CCSC1(Cl)Cl
reaction energy: -16 kcal/mol

reactant: C=C=C1CCSC1(Cl)Cl
product: C=C=C(C=C)C(S)(Cl)Cl
reaction energy: 20 kcal/mol